Computed reactions and their energies (electronic energies, gas phase; products apart; closed-shell steps only; ±0.6 kcal/mol)

reaction, reaction energy (kcal/mol)
CCC1NCC(N)=C1Cl -> C=C.NC1CNC=C1Cl | +32
CCC1NCC(N)=C1Cl -> C/C=C/C(Cl)=C(/N)CN | +6
CCC1NCC(N)=C1Cl -> CC[C@H]1[C@@H](Cl)[C@@]2(N)CN12 | +30
CCC1NCC(N)=C1Cl -> CC/C=N\C/C(N)=C/Cl | +13